Calculated reactions (gas phase, no zero-point energy; closed-shell steps only; from a machine-learned potential, ±0.03 eV)

product, barrier (eV)

Reactions of C=C(C)SC(Cl)(Cl)OCC
C=C.C=C(C)SC(O)(Cl)Cl	2.75  (loss of ethylene)
C=C(C)Cl.CCOC(=S)Cl	2.76
C=C(C)OCC.S=C(Cl)Cl	3.01
C=C=C.CCOC(S)(Cl)Cl	3.62
C#CC.CCOC(S)(Cl)Cl	3.71

---

Reactions of C[C@@]1(Cl)CO[C@@H](F)C1
CC1(Cl)C=COC1.F	2.24  (loss of hydrogen fluoride)
CC1=CC(F)OC1.Cl	2.26  (loss of hydrogen chloride)
C=C1COC(F)C1.Cl	2.35  (loss of hydrogen chloride)
CC1=COC(F)C1.Cl	2.44  (loss of hydrogen chloride)
C[C@H]1C[C@H](F)O[C@H]1Cl	2.77
C[C@@H]1CO[C@@H](F)[C@@H]1Cl	3.07
F[C@H]1C[C@H](CCl)CO1	3.12
CC(Cl)(CF)CC=O	3.56
CC(Cl)(/C=C/F)CO	3.69
CC(Cl)(C=O)CCF	3.95